Calculated reactions, lowest barriers found (gas phase, no zero-point energy; relative to separate molecules; products apart, ions in contact; machine-learned potential, ±2 kJ/mol)

From CN(C)/C=C/CO.Cl
- CN(C)C(Cl)CCO: Ea = 15 kJ/mol   ΔE = -90 kJ/mol  (addition)
- C=CC(O)[NH+](C)C.[Cl-]: Ea = 210 kJ/mol   ΔE = -47 kJ/mol
- CCl.CN/C=C/CO: Ea = 226 kJ/mol   ΔE = 5 kJ/mol
- C[NH+](C)CC1CO1.[Cl-]: Ea = 286 kJ/mol   ΔE = 9 kJ/mol